Loss of methylamine: 10 computed examples (electronic energies, gas phase; products apart; closed-shell steps only)

(barrier, reaction energy; kJ/mol)
- CNC(N)(O)OC(C)(C)O → CC(C)(O)OC(N)=O.CN: 147 ± 3, -46 ± 3
- C=NC(=O)C(O)([SiH3])NC → C=NC(=O)C(=O)[SiH3].CN: 153 ± 3, 70 ± 3
- C=C=C=CC(O)NC → C=C=C=CC=O.CN: 162 ± 2, 47 ± 2
- CN[C@@]1(O)CC[C@@H](F)NC1 → CN.O=C1CCC(F)NC1: 168 ± 3, 71 ± 3
- CNC(C)CC(C)=S → C/C=C/C(C)=S.CN: 220 ± 2, 60 ± 2
- C/N=C1/CN=CC1NC → C=NC1=CC=NC1.CN: 230 ± 3, 58 ± 3
- CNC(N)C=C=C(Cl)SC → CN.CSC(Cl)=C=CC=N: 242 ± 3, 65 ± 3
- CCCCCC(C)NC → C=CCCCCC.CN: 289 ± 3, 83 ± 3
- C=C(C)[C@@](C)(S)[C@@H](C)CCN → C=C(C)C(C)(S)C(=C)C.CN: 354 ± 9, 94 ± 3
- NCCCNP → C=CNP.CN: 361 ± 9, 79 ± 2